Calculated reaction energies (gas phase, no zero-point energy; products apart; machine-learned potential)

From CCC=C=C(CCl)N(S)CC
* C=C(C#CCC)N(S)CC.Cl, ΔE 56 ± 3 kJ/mol
* CC/C=C\C(CCl)=[N+](\[S-])CC, ΔE -67 ± 3 kJ/mol

From N[C@]12[C]N[C@H](C1)O2
* N=C=C(N)CC=O, ΔE -157 ± 2 kJ/mol
* NC12C[CH-][NH+]=C1O2, ΔE 31 ± 2 kJ/mol

From C[C@](N)(CO)[C@@H](N)O
* CC(N)(C=O)CO.N, ΔE 44 ± 2 kJ/mol
* CC(N)CO.NC=O, ΔE 10 ± 2 kJ/mol

From C=C1BCC=C(Cl)C1
* BC/C=C(/Cl)C=C=C, ΔE 180 ± 3 kJ/mol
* C=C1CC(Cl)=CB1C, ΔE -61 ± 2 kJ/mol
* ClC1=CCB[C@H]2C[C@@H]12, ΔE 17 ± 2 kJ/mol
* Cl[C@]12C[C@]13BC[C@H]2C3, ΔE 215 ± 2 kJ/mol
* C[C@]12BC[C@H]1C(Cl)=C2, ΔE 149 ± 2 kJ/mol

From C=C/C(=N/C)N(C)O
* C/C=C(/[N-]C)[N+](C)=O, ΔE 126 ± 9 kJ/mol
* CN(O)C1=CCN1C, ΔE 67 ± 2 kJ/mol
* C=NO.CC=C=NC, ΔE 75 ± 2 kJ/mol
* C=C/C(N=C)=N/C.O, ΔE -105 ± 2 kJ/mol
* C=CN(C)/C(O)=N/C, ΔE -181 ± 2 kJ/mol

From NCC(=C=CONC=O)CO
* N=CO/C(C=O)=C(/CN)CO, ΔE -211 ± 3 kJ/mol
* NCC(=C=CO/N=C/O)CO, ΔE 12 ± 3 kJ/mol
* C=O.NCC#CCONC=O, ΔE 91 ± 3 kJ/mol
* C=N.O=CNOCC#CCO, ΔE 105 ± 3 kJ/mol
* NC/C(CO)=C1\CON=CO1, ΔE -81 ± 3 kJ/mol